Calculated barriers for different R in [R]c1ccc(O)[nH]1 ([1,5] hydrogen shift) (electronic energies, gas phase; lowest routes found; ±0.03 eV)

R = methoxycarbonyl: COC(=O)c1ccc(O)[nH]1 → COC(=O)C1C=CC(O)=N1

barrier, eV
Oc1ccc(OC(F)(F)F)[nH]1 → OC1=NC(OC(F)(F)F)C=C1: 2.15
COC(=O)c1ccc(O)[nH]1 → COC(=O)C1C=CC(O)=N1: 2.19
Oc1ccc(C(F)(F)F)[nH]1 → OC1=NC(C(F)(F)F)C=C1: 2.00
Oc1ccc[nH]1 → OC1=NCC=C1: 1.92
C=Cc1ccc(O)[nH]1 → C=CC1C=CC(O)=N1: 2.05